Lowest calculated barriers found (gas phase, no zero-point energy; products apart; machine-learned potential)

C[C@@]1(N)NCC[C@@H]1N
* CC(=N)C(N)CCN, barrier 50 ± 1 kcal/mol; ΔE 9 ± 1 kcal/mol
* CC1=NCCC1N.N, barrier 54 ± 1 kcal/mol; ΔE 8 ± 1 kcal/mol  (loss of ammonia)


C[C@@H](O)B(O)[C@@H](C)F
* C=CB(O)C(C)O.F, barrier 53 ± 1 kcal/mol; ΔE 11 ± 1 kcal/mol  (loss of hydrogen fluoride)
* C=CO.CC(F)BO, barrier 54 ± 1 kcal/mol; ΔE 29 ± 1 kcal/mol
* C=CF.CC(O)BO, barrier 57 ± 1 kcal/mol; ΔE 33 ± 1 kcal/mol
* CC1OB1O.CCF, barrier 62 ± 1 kcal/mol; ΔE 11 ± 1 kcal/mol
* C[C@@H](F)[C@@H](C)B=O.O, barrier 65 ± 1 kcal/mol; ΔE -4 ± 1 kcal/mol  (loss of water)
* C=CB(O)C(C)F.O, barrier 65 ± 1 kcal/mol; ΔE 10 ± 1 kcal/mol  (loss of water)
* CC(O)=BO.CCF, barrier 80 ± 1 kcal/mol; ΔE 63 ± 1 kcal/mol


CC(=N)C(C)(N)Cl
* CC(=N)C(C)=N.Cl, barrier 22 ± 1 kcal/mol; ΔE 13 ± 1 kcal/mol  (loss of hydrogen chloride)
* C.CC(N)(Cl)C#N, barrier 102 ± 1 kcal/mol; ΔE 11 ± 1 kcal/mol  (loss of methane)
* CC#N.CC(N)Cl, barrier 102 ± 1 kcal/mol; ΔE 5 ± 1 kcal/mol


C[C@@]12C[C@@H]1O[C@H]2C=O
* C/C(=C\C=O)CC=O, barrier 45 ± 2 kcal/mol; ΔE -35 ± 1 kcal/mol
* C=C1CC1O/C=C\O, barrier 63 ± 1 kcal/mol; ΔE 15 ± 1 kcal/mol
* CC1(C(O)C=O)C=C1, barrier 66 ± 2 kcal/mol; ΔE 8 ± 1 kcal/mol
* C[C@@]12C[C@@H]1O/C2=C/O, barrier 73 ± 1 kcal/mol; ΔE 10 ± 1 kcal/mol  ([1,3] hydrogen shift)